Easiest reactions found, calculated (gas phase, electronic energies; reactants and products apart; from a machine-learned potential)

product, reaction energy, barrier (eV)

**CCC1(N(C)C)C=CSN1**
CCc1ccsn1.CNC	-0.52 ± 0.03	1.99 ± 0.03  (loss of dimethylamine)
C=NC.CCC1=CCSN1	+0.71 ± 0.03	2.31 ± 0.03
C=C.CN(C)C1=CCSN1	+1.01 ± 0.03	2.81 ± 0.03  (loss of ethylene)
C=CS/N=C(/CC)N(C)C	+0.29 ± 0.03	3.07 ± 0.03
CCC(C=S)C(=N)N(C)C	-0.29 ± 0.03	3.32 ± 0.09
CC[C@@]12NSC[C@@H]1CN2C	-0.17 ± 0.03	4.38 ± 0.03

**CN1CPC(F)O/C(=C/O)O1**
CN(C/P=C/F)OC(=O)CO	-0.50 ± 0.03	1.63 ± 0.04
CN1CP(CO)C(F)O[C]O1	+1.29 ± 0.03	5.09 ± 0.03

**COC[O+]=S(C)(=O)c1ccccn1**
COC[n+]1ccccc1S(C)(=O)=O	-0.64 ± 0.04	0.45 ± 0.04  ([1,4] shift of a group)
C=S(O)(=[O+]COC)c1ccccn1	+1.68 ± 0.04	3.02 ± 0.04  ([1,3] hydrogen shift)

**C/C=N/C(=C/S)CCC**
CCCC1=N[C@@H](C)[C@@H]1S	+0.13 ± 0.03	1.43 ± 0.03  (ring closure (ring of 4))
C/C=N/C1(CCC)CS1	-0.15 ± 0.03	1.94 ± 0.03
C=C/N=C(\CS)CCC	+0.16 ± 0.03	2.80 ± 0.03  ([1,5] hydrogen shift)
C=CN/C(=C/S)CCC	+0.17 ± 0.03	2.92 ± 0.03  ([1,3] hydrogen shift)
C=C(C=S)/N=C/C.CC	+0.93 ± 0.03	2.99 ± 0.03  (loss of ethane)

**C[C@@H]1[C@H]2S[C@H]2S[C@H]1C**
C[C@@H]1SCC(=S)[C@H]1C	-0.18 ± 0.02	1.87 ± 0.03
CC1=C[C@@H](S)S[C@H]1C	-0.11 ± 0.02	2.41 ± 0.02

**C=C=C1C/C(=C\C)C1N**
CC#CC/C(C=N)=C\C	-0.64 ± 0.03	1.73 ± 0.03
C=C[C@@]12C/C(=C\C)[C@@H]1N2	-0.05 ± 0.03	3.09 ± 0.09
C=C=C1C[C@@]2(CC)N[C@@H]12	+0.48 ± 0.03	3.61 ± 0.03

**CC(C)(C)C(=O)Br**
Br.C=C(C)C.[C-]#[O+]	+1.35 ± 0.02	2.36 ± 0.03
Br.CC1(C)CC1=O	+2.16 ± 0.02	3.14 ± 0.02  (loss of hydrogen bromide)
CC(=O)C(C)(C)Br	+0.20 ± 0.02	3.34 ± 0.02
CBr.CC(C)=C=O	+1.60 ± 0.02	4.06 ± 0.02  (loss of bromomethane)

**C/C(=C\N)N=O.NCSC=S**
C[C@@](C=N)(N=O)[C@@H](S)SCN	+0.03 ± 0.03	0.99 ± 0.04  (addition)
C[C@@](C=N)(N=O)[C@H](S)SCN	+0.05 ± 0.03	1.09 ± 0.03  (addition)
C[C@@H](N=O)[C@@H](N)NCSC=S	-0.02 ± 0.03	2.30 ± 0.03  (addition)

**CC/C=C1\CCB1O**
CC/C=C(/B=O)CC	-0.85 ± 0.02	2.26 ± 0.02
CC/C=C\CCB=O	-0.76 ± 0.02	2.29 ± 0.02
CC/C=C\C/C=B/O	+1.17 ± 0.02	2.76 ± 0.02
C=C/C(BO)=C\CC	-0.07 ± 0.02	3.27 ± 0.03
C.C=CC1=CCB1O	+0.69 ± 0.02	3.31 ± 0.09  (loss of methane)

**C=C1[C@@H](C)CC2=C[C@H]1OC2**
C=C1C=C[C@@]2(CO2)C[C@@H]1C	-2.99 ± 0.09	0.28 ± 0.09  ([1,3] shift of a group)
C[C@H]1CC2=CO[C@@H]3[C@H]2[C@@]31C	-1.86 ± 0.09	1.44 ± 0.09

**C=CC#CC.S=C1CC2SN12**
CC1=C=CCS[C@@]12C[C@@H]1SN12	-0.66 ± 0.03	0.86 ± 0.03  ([4+2] cycloaddition)
CC1=C=CCS[C@@]12C[C@H]1SN12	-0.74 ± 0.03	1.05 ± 0.03  ([4+2] cycloaddition)
CC#CCCSC1=CC2SN12	-0.30 ± 0.04	1.51 ± 0.03  (addition)

**N#CCC1CN1.[CH2-][S+](C)C**
[CH2-][S+](C)CC(=N)CC1CN1	-0.27 ± 0.03	1.04 ± 0.03  (addition)
C[S+](C)C/N=[C-]\CC1CN1	+1.84 ± 0.03	2.05 ± 0.03  (addition)